Computed reactions, easiest found (gas phase, electronic energies; products apart)

# CNC(=O)C(N)c1ccc(OC)cc1
1. C/N=C(/O)C(N)c1ccc(OC)cc1; barrier 220 ± 4 kJ/mol   reaction energy 73 ± 4 kJ/mol  ([1,3] hydrogen shift)
2. CN=C=O.COc1ccc(CN)cc1; barrier 381 ± 4 kJ/mol   reaction energy 92 ± 4 kJ/mol
# CC(C)C(C)N=[N+]=[N-]
1. CC(=N)C(C)C.N#N; barrier 173 ± 9 kJ/mol   reaction energy -223 ± 2 kJ/mol  (loss of nitrogen)
2. C/N=C/C(C)C.N#N; barrier 176 ± 9 kJ/mol   reaction energy -188 ± 2 kJ/mol  (loss of nitrogen)
3. C/C=N/C(C)C.N#N; barrier 183 ± 9 kJ/mol   reaction energy -203 ± 2 kJ/mol  (loss of nitrogen)
4. CC=C(C)C.[N-]=[N+]=N; barrier 188 ± 2 kJ/mol   reaction energy 77 ± 2 kJ/mol
5. C=CC(C)C.[N-]=[N+]=N; barrier 190 ± 2 kJ/mol   reaction energy 90 ± 2 kJ/mol
6. C/C(=N\N=N)C(C)C; barrier 251 ± 2 kJ/mol   reaction energy 38 ± 2 kJ/mol  ([1,4] hydrogen shift)
# CO[C@H](C)[C@@H]1SC=CCN1C
1. C/N=C\C(C)OC.C=CC=S; barrier 175 ± 3 kJ/mol   reaction energy 142 ± 3 kJ/mol  (retro-[4+2] cycloaddition)
2. C=CCN(C)C(=S)C(C)OC; barrier 332 ± 3 kJ/mol   reaction energy 8 ± 3 kJ/mol
3. CO[C@H]1S[C@H]2[C@@H](C)[C@@H]1CN2C; barrier 373 ± 9 kJ/mol   reaction energy -57 ± 3 kJ/mol